[R]C1CCO1 (retro-[2+2] cycloaddition): computed barriers against R (electronic energies, gas phase; closed-shell steps only; lowest routes found)

R = propynyl: CC#CC1CCO1 → C=C.CC#CC=O

barrier, kcal/mol
C1CC(C2CC2)O1 → C=C.O=CC1CC1: 62 ± 1
CC(C)C1CCO1 → C=C.CC(C)C=O: 65 ± 1
FC1CCO1 → C=C.O=CF: 58 ± 1
OCCC1CCO1 → C=C.O=CCCO: 67 ± 1
FC(F)(F)C1CCO1 → C=C.O=CC(F)(F)F: 70 ± 1
OB(O)C1CCO1 → C=C.O=CB(O)O: 64 ± 1
Clc1ccc(C2CCO2)cc1 → C=C.O=Cc1ccc(Cl)cc1: 61 ± 1
c1ccc(CC2CCO2)cc1 → C=C.O=CCc1ccccc1: 65 ± 1
C1COC1 → C=C.C=O: 64 ± 2
COc1ccc(C2CCO2)cc1 → C=C.COc1ccc(C=O)cc1: 60 ± 1
COC1CCO1 → C=C.COC=O: 55 ± 1
NCC1CCO1 → C=C.NCC=O: 64 ± 1
N#CCC1CCO1 → C=C.N#CCC=O: 64 ± 1
N#Cc1ccc(C2CCO2)cc1 → C=C.N#Cc1ccc(C=O)cc1: 62 ± 1
ClCC1CCO1 → C=C.O=CCCl: 64 ± 1
FC(F)(F)OC1CCO1 → C=C.O=COC(F)(F)F: 59 ± 1
COC(=O)C1CCO1 → C=C.COC(=O)C=O: 67 ± 1
OC1CCO1 → C=C.O=CO: 53 ± 1
C#CCC1CCO1 → C#CCC=O.C=C: 64 ± 1
c1ccc(C2CCO2)cc1 → C=C.O=Cc1ccccc1: 61 ± 1
C=C(C)C1CCO1 → C=C.C=C(C)C=O: 63 ± 1
O=C(O)C1CCO1 → C=C.O=CC(=O)O: 69 ± 1
O=[N+]([O-])C1CCO1 → C=C.O=C[N+](=O)[O-]: 63 ± 1
N#CC1CCO1 → C=C.N#CC=O: 67 ± 1
[SiH3]C1CCO1 → C=C.O=C[SiH3]: 59 ± 2
FC(F)(F)c1ccc(C2CCO2)cc1 → C=C.O=Cc1ccc(C(F)(F)F)cc1: 62 ± 1
c1cc(C2CCO2)ccn1 → C=C.O=Cc1ccncc1: 63 ± 1
CN(C)C1CCO1 → C=C.CN(C)C=O: 49 ± 1
NC(=O)C1CCO1 → C=C.NC(=O)C=O: 64 ± 1
C[Si](C)(C)C1CCO1 → C=C.C[Si](C)(C)C=O: 66 ± 1
CC(=O)OC1CCO1 → C=C.CC(=O)OC=O: 58 ± 1
CC(=O)C1CCO1 → C=C.CC(=O)C=O: 66 ± 2
CP(C)C1CCO1 → C=C.CP(C)C=O: 63 ± 1
C=CCC1CCO1 → C=C.C=CCC=O: 65 ± 1
Cc1ccc(C2CCO2)cc1 → C=C.Cc1ccc(C=O)cc1: 61 ± 1
ClC1CCO1 → C=C.O=CCl: 64 ± 1
BrC1CCO1 → C=C.O=CBr: 58 ± 1
COCC1CCO1 → C=C.COCC=O: 65 ± 1
OCC1CCO1 → C=C.O=CCO: 66 ± 1
NC1CCO1 → C=C.NC=O: 54 ± 1
SC1CCO1 → C=C.O=CS: 61 ± 1
Fc1ccc(C2CCO2)cc1 → C=C.O=Cc1ccc(F)cc1: 61 ± 1
C1CC(C2CCO2)C1 → C=C.O=CC1CCC1: 64 ± 1
FCC1CCO1 → C=C.O=CCF: 67 ± 1
FC(F)C1CCO1 → C=C.O=CC(F)F: 68 ± 1
O=C(O)CC1CCO1 → C=C.O=CCC(=O)O: 64 ± 1
CC#CC1CCO1 → C=C.CC#CC=O: 65 ± 1
CC1CCO1 → C=C.CC=O: 65 ± 1
CS(=O)(=O)C1CCO1 → C=C.CS(=O)(=O)C=O: 61 ± 1
CC(C)(C)C1CCO1 → C=C.CC(C)(C)C=O: 64 ± 1
CC(=O)NC1CCO1 → C=C.CC(=O)NC=O: 56 ± 1
c1csc(C2CCO2)c1 → C=C.O=Cc1cccs1: 61 ± 1
C=CC1CCO1 → C=C.C=CC=O: 62 ± 1